Computed reactions, easiest found (gas phase, no zero-point energy; reactants and products apart; machine-learned potential)

product, barrier, reaction energy (kJ/mol)

**OSC1CO1**
O[S+]1[CH-]CO1	172 ± 2	+86 ± 2
O=CCSO	207 ± 9	-96 ± 1
O.S=C1CO1	275 ± 1	-8 ± 1

---

**O=NCC[C@@H]1SC[C@@H]1Cl**
O[N-]CCC1=[S+]CC1Cl	185 ± 9	+154 ± 9
O=NC/C=C/C(Cl)CS	248 ± 9	+23 ± 3
O=NC/C=C\C(Cl)CS	249 ± 9	+23 ± 3
O/N=C/C[C@@H]1SC[C@@H]1Cl	264 ± 3	-67 ± 3
C=CCl.O=NCCC=S	267 ± 9	+125 ± 3
C=S.O=NCC/C=C\Cl	269 ± 9	+137 ± 3
Cl.O=NCCC1C=CS1	273 ± 3	+90 ± 3

---

**FC1(C=S)C=C1.OCOC(O)=S**
O=C(OCO)S[C@@H]1C[C@@]1(F)C=S	80 ± 4	-202 ± 4
OCOC(=S)O[C@@H]1C[C@@]1(F)C=S	223 ± 4	-118 ± 4
OCOC(=S)O[C@@H]1C[C@]1(F)C=S	236 ± 4	-114 ± 4